Isomers, calculated energies in kcal/mol (electronic energies, gas phase; best shapes found; machine-learned potential)

| isomer | energy |
|---|---|
| C=CC[C@H]1CCC[Si@H]1O | 0.0 |
| O=CCCC1CCC[SiH2]1 | 32.1 ± 0.6 |
| O/C=C\CC1CCC[SiH2]1 | 39.8 ± 0.6 |

| isomer | energy |
|---|---|
| CC1CC(Cl)(Cl)CC1=O | 0.0 |
| CC1CCC(Cl)(Cl)C1=O | 3.7 ± 0.6 |
| C[C@H]1C[C@@](Cl)(CCl)C1=O | 19.1 ± 0.6 |
| CC1=C(O)C(Cl)(CCl)C1 | 28.1 ± 0.6 |
| C[C@@]1(C=O)C[C@@]1(Cl)CCl | 29.6 ± 0.6 |

| isomer | energy |
|---|---|
| C=CC(=C)C=S | 0.0 |
| C=C=C(C)C=S | 8.3 ± 0.4 |
| CC#CCC=S | 14.1 ± 0.4 |
| C=C=CCC=S | 16.8 ± 0.4 |
| C=C(S)C1=CC1 | 32.0 ± 0.4 |
| C=C=C1CC1S | 33.2 ± 0.4 |
| SC1CC#CC1 | 62.2 ± 0.5 |

| isomer | energy |
|---|---|
| CCP1CCOCO1 | 0.0 |
| C=CP(CC)OCO | 9.9 ± 0.6 |
| C/C=P/OCOCC | 19.4 ± 0.6 |
| C=COCOPCC | 23.5 ± 0.6 |
| CC/P=C/COCO | 31.1 ± 0.6 |
| CC[PH]12CC1OCO2 | 50.2 ± 0.6 |

| isomer | energy |
|---|---|
| [SiH3]OC1CCCCO1 | 0.0 |
| [SiH3]OCC1CCCO1 | 11.5 ± 0.6 |
| OCCC/C=C/O[SiH3] | 20.6 ± 0.6 |

| isomer | energy |
|---|---|
| CCOC(=O)OC(C)/C=N/C | 0.0 |
| C=N[C@H](C(=O)OCC)[C@H](C)O | 7.2 ± 0.8 |
| C=N[C@H]1[C@H](C)O[C@]1(O)OCC | 26.6 ± 0.8 |

| isomer | energy |
|---|---|
| N=N/C(=C\CC=O)N=O | 0.0 |
| N=N/C(=C/CC=O)N=O | 1.6 ± 0.7 |
| O=NC1=NNO[C@H]2C[C@@H]12 | 25.3 ± 0.7 |
| [O-]/N=C1/[NH+]=NO[C@H]2C[C@@H]12 | 30.8 ± 0.7 |

| isomer | energy |
|---|---|
| C=C(CC)C(=O)OC | 0.0 |
| C=C1CCC1(O)OC | 33.0 ± 0.3 |
| C/C=C1/CC1(O)OC | 49.3 ± 0.3 |

| isomer | energy |
|---|---|
| CCC(O)/C(C)=N/C | 0.0 |
| CCCO/C(C)=N/C | 0.9 ± 0.6 |
| CCC(C)(C=O)NC | 2.7 ± 0.6 |
| C/C=C/C(C)(O)NC | 6.1 ± 0.6 |
| C=C(NC)C(O)CC | 6.1 ± 0.6 |
| CC[C@H]1O[C@]1(C)NC | 15.5 ± 0.6 |
| CC[C-]1OC1(C)[NH2+]C | 82.3 ± 0.6 |

| isomer | energy |
|---|---|
| COC1CC(=N)CN(O)C1=S | 0.0 |
| C=C1CC(OC)/C(=N/O)SN1 | 17.4 ± 0.8 |
| C=C(N)CC(OC)C(=S)N=O | 42.8 ± 2.1 |